Calculated barriers (electronic energies, gas phase; relative to separate molecules; closed-shell steps only)

CCO.C[Si](C)(C)CCl

| product | barrier (kcal/mol) | kind |
|---|---|---|
| C.CCO[Si](C)(C)CCl | 46.4 ± 0.6 |  |
| CCO[Si](C)(C)C.CCl | 48.0 ± 0.6 |  |
| C.CC(O)[Si](C)(C)CCl | 87.4 ± 0.6 |  |
| C.C[Si](C)(CCl)CCO | 88.7 ± 0.6 |  |
| CC(O)[Si](C)(C)C.CCl | 90.7 ± 0.6 |  |

CC1OCC(N)=C(Br)S1

| product | barrier (kcal/mol) | kind |
|---|---|---|
| C=C(N)C(=S)Br.CC=O | 35.9 ± 0.6 | retro-[4+2] cycloaddition |
| C=COCC(N)C(=S)Br | 58.2 ± 0.6 |  |
| C[C@H]1OC[C@@](Br)([C]N)S1 | 65.4 ± 0.6 | [1,2] shift of a group |
| CC1OCC(N)=C1SBr | 74.6 ± 0.7 |  |

C=P.COC(=O)CCl

| product | barrier (kcal/mol) | kind |
|---|---|---|
| CO/C(=C/Cl)OPC | 29.8 ± 0.6 | addition |
| COPCC(=O)CCl | 36.6 ± 0.6 |  |
| CO/C(=C\Cl)OCP | 42.4 ± 0.6 | addition |
| C=POC(CCl)OC | 43.8 ± 0.6 | addition |
| C=POC.O=CCCl | 52.1 ± 0.7 |  |
| COC(O)(C=P)CCl | 74.1 ± 0.6 | addition |

CC1N/C1=N/N=C=S

| product | barrier (kcal/mol) | kind |
|---|---|---|
| CC1C(=N)[N-]N1C#[S+] | 37.7 ± 0.6 | [1,4] shift of a group |
| CCN=C=NN=C=S | 50.1 ± 0.6 |  |

ClCc1ccc(Cl)cc1

| product | barrier (kcal/mol) | kind |
|---|---|---|
| C=C1C=CC(Cl)(Cl)C=C1 | 69.2 ± 0.6 | [1,5] shift of a group |

C[C@@H]1CO[C@@H](C)OC1

| product | barrier (kcal/mol) | kind |
|---|---|---|
| C=COCC(C)CO | 77.0 ± 0.4 |  |
| C=C(C)COC(C)O | 85.3 ± 0.3 |  |
| CC(=O)OCC(C)C | 91.0 ± 2.1 |  |
| CCOCC(C)C=O | 101.7 ± 0.4 |  |